Computed reactions, easiest found (electronic energies, gas phase; reactants and products apart; closed-shell steps only)

From C[C@@H]1CC[C@H]([SiH2]N)C1=O

| product | barrier (kcal/mol) | reaction energy (kcal/mol) | kind |
|---|---|---|---|
| CC1CCC=C1O[SiH2]N | 28.3 ± 0.6 | -11.4 ± 0.6 | [1,3] shift of a group |
| CC(C=O)CC/C=[SiH]/N | 61.6 ± 0.6 | 46.4 ± 0.6 |  |
| CC1CCC([SiH2]N)=C1O | 69.5 ± 0.6 | 6.3 ± 0.6 | [1,3] hydrogen shift |
| CC(=C=O)CCC[SiH2]N | 80.2 ± 0.6 | 27.6 ± 0.6 |  |
| C=CCCC(C=O)[SiH2]N | 83.5 ± 0.7 | 27.6 ± 0.6 |  |
| CCCCC(=C=O)[SiH2]N | 84.2 ± 0.6 | 17.3 ± 0.6 |  |

From CN(C)CSSCCN

| product | barrier (kcal/mol) | reaction energy (kcal/mol) | kind |
|---|---|---|---|
| CN(C)CSS[CH-]C[NH3+] | 61.7 ± 0.6 | 43.0 ± 0.7 | [1,3] hydrogen shift |
| CN(C)C=S.NCCS | 73.7 ± 2.1 | 8.6 ± 0.7 |  |
| CN(C)CS.NCC=S | 75.6 ± 0.6 | 28.1 ± 0.6 |  |
| C=N.CSSCN(C)C | 83.7 ± 2.1 | 22.6 ± 0.6 |  |

From NC(=O)CSSCc1cccs1

| product | barrier (kcal/mol) | reaction energy (kcal/mol) | kind |
|---|---|---|---|
| N=C(O)CSSCc1cccs1 | 50.3 ± 0.8 | 13.6 ± 0.8 | [1,3] hydrogen shift |
| N/C(O)=C\SSCc1cccs1 | 60.4 ± 0.8 | 19.9 ± 0.8 | [1,3] hydrogen shift |
| NC(=O)C=S.SCc1cccs1 | 66.2 ± 0.8 | 32.1 ± 0.9 |  |
| CSSCc1cccs1.N=C=O | 87.8 ± 0.9 | 17.1 ± 0.8 | loss of isocyanic acid |

From CSC1=CCN1.O=c1nc(Cl)[pH]o1

| product | barrier (kcal/mol) | reaction energy (kcal/mol) | kind |
|---|---|---|---|
| CS[C@@H]1NC[C@H]1n1c(Cl)poc1=O | 20.6 ± 0.9 | -36.8 ± 0.9 | addition |
| CSC1=NC[C@@H]1N1C(=O)OP[C@H]1Cl | 30.8 ± 0.9 | -36.4 ± 0.9 | addition |
| CS[C@@]1([C@]2(O)N=C(Cl)PO2)C=CN1 | 39.7 ± 0.9 | -5.4 ± 0.9 | addition |

From C=C(F)SSC1C=C=NCC1

| product | barrier (kcal/mol) | reaction energy (kcal/mol) | kind |
|---|---|---|---|
| C=C.C=C(F)SS/C=C/C#N | 26.8 ± 0.8 | -12.4 ± 0.8 | retro-[4+2] cycloaddition |
| CC(F)=S.S=C1C=C=NCC1 | 35.4 ± 0.8 | 7.1 ± 0.8 |  |
| C#CSSC1C=C=NCC1.F | 76.5 ± 0.8 | 28.1 ± 0.8 | loss of hydrogen fluoride |

From COC(=O)CSSCCC#N

| product | barrier (kcal/mol) | reaction energy (kcal/mol) | kind |
|---|---|---|---|
| COC(=O)C=S.N#CCCS | 63.7 ± 0.8 | 31.7 ± 0.8 |  |
| CO/C(O)=C/SSCCC#N | 70.4 ± 0.8 | 19.4 ± 0.8 | [1,3] hydrogen shift |
| CO[C@@]1(O)CSS[C@@H]1CC#N | 79.9 ± 0.8 | 10.0 ± 0.8 |  |
| COC(=O)CSSCC=C=N | 90.1 ± 0.8 | 23.6 ± 0.8 |  |

From C[C@@H]1[C@@H](C)C(=N)C[C@H]1C(=O)F

| product | barrier (kcal/mol) | reaction energy (kcal/mol) | kind |
|---|---|---|---|
| C[C@H]1C(=N)C/C(=C(\O)F)[C@@H]1C | 82.9 ± 0.8 | 24.6 ± 0.8 | [1,3] hydrogen shift |
| C[C@@H]1[C@@H](C)C(N)=C[C@H]1C(=O)F | 82.9 ± 0.8 | 1.8 ± 0.8 |  |
| C[C@H]1C=CC(=N)[C@@H]1C.O[C]F | 88.5 ± 0.8 | 71.5 ± 0.8 |  |
| CC[C@@H](C)[C@@H](CC#N)C(=O)F | 97.0 ± 0.8 | 5.1 ± 0.8 |  |
| CC[C@@H](C)[C@@H](C=C=N)C(=O)F | 98.0 ± 0.8 | 29.9 ± 0.8 |  |
| C[C@H]1[C@H]2CC(=N[C@@]2(O)F)[C@@H]1C | 104.3 ± 0.8 | 60.4 ± 0.8 |  |

From CC1=C(O)C(Cl)N(C)OC1

| product | barrier (kcal/mol) | reaction energy (kcal/mol) | kind |
|---|---|---|---|
| C/N=C(Cl)/C(O)=C(/C)CO | 70.6 ± 0.7 | -25.1 ± 0.7 |  |
| C/N=C\C(=O)/C(C)=C\O.Cl | 79.1 ± 0.7 | -18.9 ± 0.7 | loss of hydrogen chloride |

From N#Cc1ccc(CSSCN)cc1

| product | barrier (kcal/mol) | reaction energy (kcal/mol) | kind |
|---|---|---|---|
| C=N.N#Cc1ccc(C[SH]=S)cc1 | 40.2 ± 0.9 | 45.9 ± 0.9 |  |

From CCNC#CCCC(C)O

| product | barrier (kcal/mol) | reaction energy (kcal/mol) | kind |
|---|---|---|---|
| CCN[C][C@@H]1CC[C@@H](C)O1 | 48.8 ± 0.7 | -1.6 ± 0.7 |  |
| C=C.CC(O)CCC=C=N | 49.5 ± 0.7 | 10.5 ± 0.7 | loss of ethylene |
| CC=O.CCC#CNCC | 90.1 ± 0.7 | 13.8 ± 0.7 | loss of acetaldehyde |
| C.CCNC#CCCC=O | 90.8 ± 0.7 | 11.4 ± 0.7 | loss of methane |
| C.C=NC#CCCC(C)O | 102.0 ± 0.7 | 17.5 ± 0.7 | loss of methane |

From C/C=N\CC=O

| product | barrier (kcal/mol) | reaction energy (kcal/mol) | kind |
|---|---|---|---|
| CC1N=CCO1 | 51.8 ± 0.4 | -9.3 ± 0.4 |  |

From CC1=C(Br)N(SC(O)O)C1

| product | barrier (kcal/mol) | reaction energy (kcal/mol) | kind |
|---|---|---|---|
| C=C(C)/C(Br)=N/SC(O)O | 22.9 ± 0.7 | -24.1 ± 0.7 | ring opening |
| CC1C[N+]([S-])=C1Br.O=CO | 34.1 ± 0.8 | -6.4 ± 0.7 | loss of formic acid |
| CC1=C(Br)N(SC=O)C1.O | 43.8 ± 0.7 | 4.0 ± 0.7 | loss of water |